Lowest calculated barriers found (electronic energies, gas phase; relative to separate molecules; ±2 kJ/mol)

{
  "reactant": "C=CC(=C)OC.N=C=NCCO",
  "reactions_kj_mol": [
    {
      "product": "COC1=CCN/C(=N/CCO)C1",
      "barrier": 152,
      "reaction_energy": -151,
      "type": "[4+2] cycloaddition"
    },
    {
      "product": "C=CC(C)(OC)OCCN=C=N",
      "barrier": 180,
      "reaction_energy": -71,
      "type": "addition"
    },
    {
      "product": "C=CC(COCCN=C=N)OC",
      "barrier": 271,
      "reaction_energy": -26,
      "type": "addition"
    }
  ]
}

---

{
  "reactant": "C=P.COCN=C=N",
  "reactions_kj_mol": [
    {
      "product": "COCN(C#N)PC",
      "barrier": 62,
      "reaction_energy": -162,
      "type": "addition"
    },
    {
      "product": "CO/C=N\\C(=N)PC",
      "barrier": 89,
      "reaction_energy": -135,
      "type": "addition"
    },
    {
      "product": "COCN(C#N)CP",
      "barrier": 96,
      "reaction_energy": -96,
      "type": "addition"
    },
    {
      "product": "C=NC(=N)CPOC",
      "barrier": 120,
      "reaction_energy": -145
    },
    {
      "product": "C=PN/C=N/COC",
      "barrier": 160,
      "reaction_energy": -132,
      "type": "addition"
    }
  ]
}

---

{
  "reactant": "N=C=NCO.NO",
  "reactions_kj_mol": [
    {
      "product": "NO/C(N)=N\\CO",
      "barrier": 161,
      "reaction_energy": -92,
      "type": "addition"
    }
  ]
}